Computed reactions, easiest found (electronic energies, gas phase; products apart; closed-shell steps only; ±3 kJ/mol)

Reactant: CCC(C)(C)/C(C)=N/C
Product: C=C.CNC(C)=C(C)C
Reaction energy: 133 kJ/mol
Barrier: 236 kJ/mol

Reactant: CCC(C)(C)/C(C)=N/C
Product: C=C(C)/C(C)=N/C.CC
Reaction energy: 84 kJ/mol
Barrier: 474 kJ/mol


Reactant: CC(O)N(C)CC(C)(C)F
Product: CC=O.CNCC(C)(C)F
Reaction energy: 55 kJ/mol
Barrier: 165 kJ/mol

Reactant: CC(O)N(C)CC(C)(C)F
Product: CC(C)=CN(C)C(C)O.F
Reaction energy: 67 kJ/mol
Barrier: 249 kJ/mol

Reactant: CC(O)N(C)CC(C)(C)F
Product: C.CN(C=O)CC(C)(C)F
Reaction energy: -30 kJ/mol
Barrier: 306 kJ/mol


Reactant: C=C(C/C=C\CCl)SNC
Product: C=N.CC(=S)C/C=C\CCl
Reaction energy: 33 kJ/mol
Barrier: 173 kJ/mol

Reactant: C=C(C/C=C\CCl)SNC
Product: C=C/C=C\C(=C)SNC.Cl
Reaction energy: 55 kJ/mol
Barrier: 202 kJ/mol

Reactant: C=C(C/C=C\CCl)SNC
Product: C=C1CC(CCCl)N(C)S1
Reaction energy: -69 kJ/mol
Barrier: 216 kJ/mol

Reactant: C=C(C/C=C\CCl)SNC
Product: CNS[C@@]12C[C@H](CCl)[C@@H]1C2
Reaction energy: 33 kJ/mol
Barrier: 243 kJ/mol


Reactant: C=NOC(=C)OC
Product: C#N.COC(C)=O
Reaction energy: -236 kJ/mol
Barrier: 73 kJ/mol

Reactant: C=NOC(=C)OC
Product: C#COC.CN=O
Reaction energy: 235 kJ/mol
Barrier: 346 kJ/mol